Loss of nitrogen, calculated (gas phase, electronic energies; products apart; ±0.6 kcal/mol)

(barrier, reaction energy; kcal/mol)
C=NC(O)(Cl)N=N>>C/N=C(\O)Cl.N#N  13.7  -58.5
[N-]=[N+]=NC(=O)/C=C/CO>>N#N.O=C=N/C=C/CO  32.1  -53.1
[N-]=[N+]=C/C=C\C=O>>N#N.O=CC1C=C1  36.1  -7.7
C=NC(O)(Cl)N=N>>N#N.[CH2-]/[NH+]=C(\O)Cl  31.9  -14.2
[N-]=[N+]=C/C=C/C(N)=O>>N#N.NC(=O)C1C=C1  35.5  -8.9
C/C=C/C(=O)N=[N+]=[N-]>>C/C=C/N=C=O.N#N  30.8  -52.7